[R]C(=O)CCC=O ([1,3] hydrogen shift): calculated barriers for 24 substituents R (gas phase, no zero-point energy; closed-shell steps only; lowest routes found; from a machine-learned potential)

R = hydroxy: O=CCCC(=O)O → O=CCC=C(O)O

barrier, reaction energy (kJ/mol)
methyl: 239 ± 1, +44 ± 1
amino: 267 ± 2, +94 ± 2
dimethylamino: 271 ± 3, +88 ± 3
trimethylsilyl: 283 ± 3, +29 ± 3
silyl: 287 ± 2, +14 ± 2
4-fluorophenyl: 288 ± 4, +48 ± 4
hydroxy: 291 ± 1, +100 ± 1
H: 291 ± 1, +41 ± 1
4-pyridyl: 294 ± 4, +34 ± 4
allyl: 301 ± 2, +44 ± 2
ethyl: 307 ± 1, +42 ± 1
methylthio: 309 ± 2, +76 ± 2
carboxymethyl: 310 ± 2, +39 ± 2
oxiranyl: 311 ± 2, +41 ± 2
cyanomethyl: 311 ± 3, +37 ± 3
benzyl: 312 ± 2, +43 ± 2
chloromethyl: 313 ± 2, +41 ± 2
propargyl: 318 ± 2, +48 ± 2
methoxycarbonyl: 319 ± 2, +8 ± 2
2-oxopropyl: 319 ± 2, +38 ± 2
carboxy: 323 ± 2, +18 ± 2
aminomethyl: 323 ± 2, +52 ± 2
methoxy: 327 ± 1, +109 ± 1
formyl: 329 ± 1, +22 ± 1